Reactions found by calculation (gas phase, no zero-point energy; products apart)

COC(C=C=[CH:1]C(C)=O)=[O:2]>>CO/C(=C/C#[C:1]C(C)=O)[OH:2]
broken C1–H3; formed O2–H3
reaction energy 19.9 ± 0.4 kcal/mol, barrier 51.2 ± 0.6 kcal/mol

COC(=O)[CH:2]=C=[CH:1][C:3](=O)[CH3:4]>>COC(=O)[CH2:2]C#[CH:1].O=[C:3]=[CH2:4]
broken C1–C3, C4–H5; formed C2–H5
reaction energy 34.2 ± 0.4 kcal/mol, barrier 71.2 ± 0.4 kcal/mol

COC([CH:3]=[C:2]=[CH:1]C(C)=O)=[O:4]>>COC1=[C:3]=[CH:2][CH:1](C(C)=O)[O:4]1
broken C3–H5; formed C1–O4, C2–H5
reaction energy 47.6 ± 0.4 kcal/mol, barrier 115.6 ± 0.5 kcal/mol

CC(C)(C)C=[C:1]=C[OH:2]>>CC(C)(C)/C=[CH:1]\C=[O:2]
broken O2–H3; formed C1–H3
reaction energy -19.4 ± 0.3 kcal/mol, barrier 50.7 ± 0.3 kcal/mol

C[C:3](C)([CH:1]=C=[CH:2]O)[CH3:4]>>C[C:3](C)=[CH2:4].O[CH2:2]C#[CH:1]
broken C1–C3, C4–H5; formed C2–H5
reaction energy 28.6 ± 0.3 kcal/mol, barrier 62.4 ± 0.3 kcal/mol

C[C:2](C)(C)[CH:1]=C=C[OH:3]>>C(C=[O:3])#[CH:1].C[CH:2](C)C
broken C1–C2, O3–H4; formed C2–H4
reaction energy 20.4 ± 0.3 kcal/mol, barrier 91.4 ± 0.3 kcal/mol

CC(C)(C)C=C=[CH:1][OH:2]>>CC(C)(C)C=C=[C:1]=[O:2].[H:3][H:4]
broken C1–H3, O2–H4; formed H3–H4
reaction energy 27.0 ± 0.3 kcal/mol, barrier 93.9 ± 0.3 kcal/mol

CC(C)(C=C=[CH:1][OH:3])[CH3:2]>>CC1(C)C=C=[CH:1][CH2:2]1.[OH2:3]
broken C1–O3, C2–H4; formed C1–C2, O3–H4
reaction energy 45.6 ± 2.0 kcal/mol, barrier 103.0 ± 0.3 kcal/mol